Calculated reactions (gas phase, no zero-point energy; from a machine-learned potential, ±0.5 kcal/mol)

O=C(O)C(=O)[C@H:1]1[C:2](=O)[CH2:3][C@@H:4]1O → O=C(O)C(=O)[CH:1]=[C:2]=O.O[CH:4]=[CH2:3] (retro-[2+2] cycloaddition): broken C1-C4, C2-C3; barrier 31 kcal/mol

O=C(O)C(=[O:1])[C@@H:2]1[C@@H](O)[CH2:4][C:3]1=O → O=C(O)/C([OH:1])=[CH:2]/C(O)[CH:4]=[C:3]=O (rearrangement): broken C2-C3, C4-H5; formed O1-H5; barrier 38 kcal/mol

O=C(C(=[O:1])[OH:2])[C@@H]1[C@@H](O)C[C:3]1=[O:4] → O=C1C(=[O:2])[O:1][C@@:3]2([OH:4])C[C@H](O)[C@@H]12 (rearrangement): broken O2-H5; formed O1-C3, O4-H5; barrier 42 kcal/mol

O=C(O)C(=O)[C@H:1]1C(=[O:2])C[C@@H]1O → O=C(O)C(=O)[C:1]1=C([OH:2])CC1O (rearrangement): broken C1-H3; formed O2-H3; barrier 45 kcal/mol

O=C(O)C(=O)[C@H:1]1C(=O)C[C@@H:2]1[OH:3] → O=C(O)C(=O)[CH2:1]C(=O)C[CH:2]=[O:3] (rearrangement): broken C1-C2, O3-H4; formed C1-H4; barrier 75 kcal/mol

O=C(O)C(=O)[C@@H]1C(=O)[CH2:1][C@H:2]1[OH:3] → O=C(O)C(=O)C(C(=O)[CH3:1])[CH:2]=[O:3] (rearrangement): broken C1-C2, O3-H4; formed C1-H4; barrier 81 kcal/mol